Computed reactions and their energies (gas phase, no zero-point energy; reactants and products apart; closed-shell steps only; machine-learned potential)

# C/C=C1/NBCC(C)/C1=C/F

| product | reaction energy (kcal/mol) | kind |
|---|---|---|
| C/C=C1/NBC[C@@H]2C[C@]12CF | +9.7 ± 0.8 |  |
| CC=C=NBCC(C)/C=C\F | +34.3 ± 0.8 |  |

* * *

# C/C(N=O)=N/S.C/C=C/C=C=S

| product | reaction energy (kcal/mol) | kind |
|---|---|---|
| C/C=C/C=C([S-])\[N+](S)=C(/C)N=O | +1.8 ± 2.2 | addition |
| C[C@@H]1C=CC(=S)[C@](C)(N=O)N1S | -32.1 ± 2.2 | [4+2] cycloaddition |
| C[C@@H]1C=CC(=S)N(S)[C@]1(C)N=O | -47.1 ± 2.2 | [4+2] cycloaddition |

* * *

# C1=N[C@@H]2C[C@H]1N2

| product | reaction energy (kcal/mol) | kind |
|---|---|---|
| C1=CN2CC2N1 | -4.5 ± 0.4 | [1,3] shift of a group |
| C1=N[C@@H]2N[C@@H]2C1 | -16.0 ± 0.4 | [1,3] shift of a group |
| C1=N[C@H]2C[C@H]2N1 | -21.8 ± 0.4 | [1,3] shift of a group |
| N=CC1CC=N1 | -7.0 ± 0.4 |  |
| C1[C@@H]2[C@@H]3N[C@H]1N23 | +21.4 ± 0.4 |  |

* * *

# C#CSC#CF.C1=CCPC1

| product | reaction energy (kcal/mol) | kind |
|---|---|---|
| FC#CS/C=C/C1C=CPC1 | -41.0 ± 0.8 | addition |

* * *

# C=C=C1SC1=O

| product | reaction energy (kcal/mol) | kind |
|---|---|---|
| C=C=C=S.[C-]#[O+] | -4.4 ± 0.5 | retro-[2+1] cycloaddition |
| C#CC(S)=C=O | -2.6 ± 0.5 |  |

* * *

# C/N=C(\F)CN.N#C/N=C/Cl

| product | reaction energy (kcal/mol) | kind |
|---|---|---|
| C=NC(F)(CN)/N=C/N=C/Cl | -8.6 ± 0.8 | addition |

* * *

# CCN(S)/C=N/C

| product | reaction energy (kcal/mol) | kind |
|---|---|---|
| C=C.CN/C=N/S | +21.9 ± 0.5 | loss of ethylene |
| CCN(C)/C=N/S | -0.3 ± 0.5 | [1,3] shift of a group |

* * *

# C/C=C(\C)C=N.NNCNCF

| product | reaction energy (kcal/mol) | kind |
|---|---|---|
| C[C@H](C=N)[C@H](C)N(N)CNCF | -11.4 ± 0.8 | addition |
| C/C=C\C.N=CNNCNCF | -1.7 ± 0.8 |  |